Calculated reaction energies (electronic energies, gas phase; products apart; closed-shell steps only; from a machine-learned potential)

product, reaction energy (eV)

Start: Nc1ccc(C#CCF)cc1
N=C1C=CC(C#CCF)=CC1	+1.24 ± 0.03  ([1,3] hydrogen shift)

Start: C#CC[SiH3]
C=C=C[SiH3]	-0.12 ± 0.01  ([1,3] shift of a group)
C=C1C[SiH2]1	+0.26 ± 0.01
C#CC=[SiH2].[H][H]	+2.24 ± 0.01  (loss of hydrogen)

Start: C=CCC#CC
C=C=C1CC1C	+0.71 ± 0.01
CC1=CC=CC1	-1.44 ± 0.01
C#C.C=C=CC	+1.77 ± 0.01  (loss of acetylene)
CC1=CCC=C1	-1.44 ± 0.01
CC#C/C=C\C	-0.23 ± 0.01  ([1,3] hydrogen shift)

Start: C=CCCC#CC(C)C
CC(C)C1=C=CCC1C	+1.31 ± 0.09
C=CCC/C=C1/CC1C	+0.32 ± 0.02

Start: BrC#CCC1CO1
C=C=C(Br)CC=O	-1.21 ± 0.02
BrC1=C2CC2CO1	+0.08 ± 0.02
OC/C=C/C#CBr	-0.54 ± 0.02
OC/C=C\C#CBr	-0.55 ± 0.02
CC(=O)CC#CBr	-1.21 ± 0.02
O=CCCC#CBr	-0.99 ± 0.02
C=CC#CBr.C=O	+0.33 ± 0.02  (loss of formaldehyde)

Start: CC#CNC(C)=O
Cc1[c-][nH+]c(C)o1	+0.70 ± 0.02  (ring closure (ring of 5))
CC#COC(C)=N	+0.91 ± 0.02  ([1,3] shift of a group)
C=C(O)NC#CC	+0.99 ± 0.02  ([1,3] hydrogen shift)
C=C=O.CC=C=N	+1.13 ± 0.02  (loss of ketene)
CC=C=NC(C)=O	-0.16 ± 0.02
C.CC#CN=C=O	+0.64 ± 0.02  (loss of methane)

Start: CC#CCC#CC(F)(F)F
C=C=C1C/C1=C\C(F)(F)F	+0.30 ± 0.03
CC#CC=C=C=C(F)F.F	+1.37 ± 0.03  (loss of hydrogen fluoride)

Start: CC#Cc1ccc(N)cc1
CC#CC1=CCC(=N)C=C1	+1.21 ± 0.03  (hydrogen shift)